Calculated reactions and barriers (gas phase, electronic energies; products apart; from a machine-learned potential)

O=C(O)[CH:2]1C[S+:1]1[BH3-:3] → O=C(O)[CH:2]1C[S:1][BH:3]1.[H:4][H:5] (loss of hydrogen): broken S1–C2, B3–H4, B3–H5; formed C2–B3, H4–H5; barrier 193 ± 2 kJ/mol, reaction energy -49 ± 2 kJ/mol

O[C:1](C1C[S+]1[BH3-:3])=[O:2] → O[CH:1]1C2C[S+]2[BH2-:3][O:2]1 (rearrangement): broken B3–H4; formed C1–H4, O2–B3; barrier 261 ± 2 kJ/mol, reaction energy -80 ± 2 kJ/mol

[BH3-][S+:2]1[CH2:1][CH:3]1C(O)=[O:4] → [BH3-]/[S+:2]=[CH:1]/[CH:3]=C(O)[OH:4] (rearrangement): broken C1–H5, S2–C3; formed O4–H5; barrier 280 ± 9 kJ/mol, reaction energy 60 ± 2 kJ/mol

[BH3-][S+]1C[CH:1]1[C:2](=O)[OH:3] → [BH3-][S+]1C[C:1]1=[C:2]=O.[OH2:3] (loss of water): broken C1–H4, C2–O3; formed O3–H4; barrier 347 ± 2 kJ/mol, reaction energy 215 ± 2 kJ/mol

[BH3-][S+:2]1[CH2:1][CH:3]1[C:4](=O)[OH:5] → O=[C:4]=[CH:3][OH:5].[BH3-][S+:2]=[CH2:1] (fragmentation): broken C1–C3, S2–C3, C4–O5; formed C3–O5; barrier 445 ± 2 kJ/mol, reaction energy 288 ± 2 kJ/mol